Calculated reactions, lowest barriers found (gas phase, electronic energies; reactants and products apart; closed-shell steps only)

product, barrier, reaction energy (eV)

From C=C1CCSCN1C
C=C(CC[S-])[N+](=C)C	2.86 ± 0.09	+2.75 ± 0.09
C=C1[CH-]CSC[NH+]1C	3.38 ± 0.02	+2.50 ± 0.02
C=C(CC)N(C)C=S	3.38 ± 0.09	-0.04 ± 0.03
C=CC(=C)N(C)CS	3.49 ± 0.03	+0.72 ± 0.02
C=C1CCSC[NH+]1[CH2-]	3.80 ± 0.02	+2.88 ± 0.03
C=NC(=C)CCSC	5.00 ± 0.03	+0.56 ± 0.02

From C=C(C)[C@H]1CC[C@H]1N
CC(C)=CCCC=N	1.47 ± 0.03	-0.39 ± 0.02

From C=CC#CC(C)(C#N)CC
C=C.C=CC#CC(C)=C=N	2.94 ± 0.03	+2.12 ± 0.03
CC=C=C1[C@H](C)[C@]1(C)C#N	3.30 ± 0.03	+0.52 ± 0.03
CC=C=C1CC1(C#N)CC	3.49 ± 0.03	+0.60 ± 0.03

From CC1=CB1CN.CP(N)C#CN
CP(N)C#CNC1(C)CB1CN	2.20 ± 0.04	-0.09 ± 0.04